Isomers, calculated energies in kcal/mol (gas phase, electronic energies; best shapes found; ±0.4 kcal/mol)

isomer,energy
C=C/C=C/N[SiH3],0.0
C=CC([SiH3])C=N,16.3
C/C=C\N=C\[SiH3],19.8
C=C[C@@H]1N[C@@H]1[SiH3],33.3
C/C=C/NC=[SiH2],38.4
C=C[CH-]/[NH+]=C/[SiH3],41.0
C=C[CH-]/[NH+]=C\[SiH3],41.1